Computed reactions and their energies (electronic energies, gas phase; products apart)

reaction, reaction energy (kcal/mol)
CCC1=CCC=NS1 -> C#N.C=CC(=S)CC | 20 ± 1
CCC1=CCC=NS1 -> CC[C-]1C=CCN=[S+]1 | 22 ± 1
CCC1=CCC=NS1 -> C/C=C1/SN[C@@H]2C[C@H]12 | 19 ± 1
COC/C=N/C(=C=N)OC -> COCC/N=C(\C#N)OC | -36 ± 1
COC/C=N/C(=C=N)OC -> COC#CN.COCC#N | 22 ± 1
COC/C=N/C(=C=N)OC -> CO/C=C\N=C(/[C]N)OC | 7 ± 1
COC/C=N/C(=C=N)OC -> COC1=NCCOCC1=N | -41 ± 1
COC/C=N/C(=C=N)OC -> C=O.COCCN=C=C=N | 28 ± 1
ClC[C@@H]1C[C@@H]2C=C2P1Cl -> ClCC1CC=CC#P1Cl | 15 ± 2
ClC[C@@H]1C[C@@H]2C=C2P1Cl -> C=C1C=CC(CCl)P1Cl | -46 ± 1